Computed reactions and their energies (gas phase, electronic energies; reactants and products apart; closed-shell steps only; from a machine-learned potential)

CC1(CN)CCCC(=S)O1
- C=C(CN)CCCC(=O)S: reaction energy +34 ± 3 kJ/mol
- C=CC(C)(CN)OC(=C)S: reaction energy +162 ± 3 kJ/mol
- NCC1(O)CCCC(=S)C1: reaction energy -8 ± 3 kJ/mol

* * *

CC1=CC1.CCO
- CCOC1(C)CC1: reaction energy -171 ± 1 kJ/mol  (addition)
- CCO[C@@H]1C[C@H]1C: reaction energy -164 ± 1 kJ/mol  (addition)

* * *

CC(O)=C1CC1
- C=C(C)C(C)=O: reaction energy -126 ± 1 kJ/mol
- CC(=O)C1CC1: reaction energy -97 ± 1 kJ/mol  ([1,3] hydrogen shift)
- CC#CCCO: reaction energy -6 ± 1 kJ/mol
- C=C=C1CC1.O: reaction energy +127 ± 1 kJ/mol  (loss of water)
- C=C(O)C1=CC1.[H][H]: reaction energy +208 ± 1 kJ/mol  (loss of hydrogen)

* * *

CC(=O)NC1=CC1.CO
- COC(C)(O)NC1=CC1: reaction energy -4 ± 3 kJ/mol  (addition)

* * *

FCC1=CC1.Nc1ccccc1
- NC1=C[C@@H]2C=C[C@H]1[C@H]1C[C@@]21CF: reaction energy -96 ± 4 kJ/mol  ([4+2] cycloaddition)
- N=C1C=CC=CC1C1(CF)CC1: reaction energy -98 ± 4 kJ/mol  (addition)
- NC1=CC(C2=C(CF)C2)C=CC1: reaction energy +29 ± 4 kJ/mol  (addition)
- NC1(C2C=C2CF)C=CCC=C1: reaction energy +51 ± 4 kJ/mol  (addition)

* * *

C/C=C(\NN)C(C)(C)CC
- C=CC(=N)C(C)(C)CC.N: reaction energy -56 ± 3 kJ/mol  (loss of ammonia)
- C[C@@H]1CCC(C)(C)[C@H]1NN: reaction energy -63 ± 3 kJ/mol